Isomers, calculated energies in kJ/mol (gas phase, electronic energies; best shapes found; ±2 kJ/mol)

isomer,energy
CC(C)CBCl,0
BCC(C)CCl,144
BCC(Cl)CC,154
BCCC(C)Cl,155

isomer,energy
C=C(C)CCC(C)C(C)=O,0
C=C1OC[C@H](C)CC[C@H]1C,25
C=C1CC[C@H](C)[C@@H](C)OC1,28
CC1=CC[C@H](C)[C@H](C)OC1,28
C=C(C)CCC(C)C(=C)O,49

isomer,energy
OC(CP)CSBr,0
OCC(CP)SBr,6
OC[S+](Br)[CH-]CP,103

isomer,energy
C[C@H]1C=N[C@@H]2CO[C@@]1(C)[C@H]2N,0
CO[C@H]1N=CC(C)=C(C)[C@H]1N,48
CO[C@@]1(C)C(N)=CN=C[C@H]1C,54
CO[C@]1(C)C(C)=CN=C[C@@H]1N,74
CO[C@@]1(C)C=CN=C[C@@]1(C)N,78
CO[C@]12C[C@H](N=C[C@H]1C)[C@@H]2N,102
CO[C@]1(C)[C@@H](C)C=N[C@@H]2N[C@@H]21,125

isomer,energy
C/C(O)=C(/S)N=N,0
C/C(O)=C(\S)N=N,4
CC1(O)NNC1=S,10
CC1(O)NN=C1S,37
C[C@]1(O)NN2S[C@@H]21,112

isomer,energy
CC(C)=C1NNCC(N)C1=O,0
C=C(C)C1=C(O)C(N)CNN1,35
C=C(C)[C@]12NNC[C@@H](N)[C@H]1O2,86

isomer,energy
C=C(OC)C(C)C(=N)F,0
CO/C(C)=C\CC(=N)F,8
C=C(OC)[C@H]1C[C@]1(N)F,71

isomer,energy
C[C@]12CCN[C@H]1CS2,0
C=NC1CSC1(C)C,57
C=C(C)SC/C=N/C,67
C=NC(CS)C(=C)C,85

isomer,energy
CC(Br)(C=N)C(=O)C=S,0
C=NC/C(Br)=C(\O)C=S,32
O=C(C=S)C1(Br)CNC1,64
OC(=C=S)C1(Br)CNC1,121

isomer,energy
CNC(C)SC1=C(F)C(=O)C1,0
C=C(SC(C)NC)C(F)=C=O,50
C=C(S/C(C)=[NH+]/C)/C(F)=C/[O-],101